Calculated relative energies of isomers, kcal/mol (electronic energies, gas phase; best shapes found; from a machine-learned potential, ±0.7 kcal/mol)

isomer,energy
F[B-](F)(F)/[NH+]=C\C1CCC1,0.0
C=CC/C=C\[NH2+][B-](F)(F)F,1.5
FB(F)NC(F)C1CCC1,14.8
FB(F)NCC1(F)CCC1,16.4

isomer,energy
CCC1(F)CCNNC1,0.0
CCC1(CF)CCNN1,4.4
CCN/N=C(\CC)CF,10.6
CCN/N=C(/CC)CF,11.6
C=NNC(C)(CC)CF,11.9
CC/C(=C/F)CCNN,20.8
CCC1(CF)C[CH-]N[NH2+]1,80.8